Calculated relative energies of isomers, kcal/mol (electronic energies, gas phase; best shapes found)

C=C/C=N\C(=O)Cl < C=C1CN=C(Cl)O1 < ClC1=N[C@H]2C[C@H]2O1 < C=C1CN1C(=O)Cl
0, 4 ± 1, 16 ± 1, 25 ± 1

CCC(=N)N(C)C=S < CN(C=S)C1(N)CC1 < CN(C=S)C1([NH3+])[CH-]C1
0, 15 ± 1, 83 ± 1

CC1OCC(N)=C1SBr < CC1OCC(N)=C(Br)S1 < C=COCC(N)C(=S)Br < C[C@H]1OC[C@@](Br)([C]N)S1
0, 6 ± 1, 26 ± 1, 37 ± 1

C=N/C(=N\S)C(=C)C < C=[N+]=C(N[S-])C(=C)C < C=C(C)/C(N=S)=N/C
0, 5 ± 2, 19 ± 2

CC1CNCO[SiH2]1 < CC([SiH3])CNC=O < C=C(C)OCN[SiH3] < C/C([SiH3])=C\NCO < CC1([SiH3])CNCO1 < C=NCC(C)(O)[SiH3] ≈ C=C([SiH3])CNCO < CC(=[SiH2])CNCO
0, 21 ± 1, 31 ± 1, 40 ± 1, 41 ± 1, 48 ± 1, 48 ± 1, 67 ± 1

C=C=CC(=O)[O-] < C#C/C=C(/[O-])O < [CH-]=C(O)C=C=O
0, 10 ± 1, 54 ± 1